Loss of hydrogen sulfide, calculated (gas phase, electronic energies; products apart; closed-shell steps only; from a machine-learned potential)

(reaction energy, barrier; kJ/mol)
- CCCC(O)(S)N1CC1 → CCCC(=O)N1CC1.S: 3 ± 3, 145 ± 3
- OC(F)(C=S)NNS → N=NC(O)(F)C=S.S: 43 ± 2, 177 ± 9
- CC1(Cl)CCOP1/N=C(/O)S → CC1(Cl)CCOP1N=C=O.S: -1 ± 3, 179 ± 3
- C=C(C#COCC)C(O)S → C=C(C#COCC)C=O.S: 39 ± 3, 189 ± 3
- N[C@@H](CF)C[C@@H](O)S → NC(CF)CC=O.S: 54 ± 2, 212 ± 2
- CC(S)SCCl → C=CSCCl.S: 96 ± 2, 265 ± 2
- N[C@@H](CF)C[C@@H](O)S → NC(/C=C/O)CF.S: 93 ± 2, 278 ± 2
- C[C@@H](S)[C@]1(CC=O)SC[C@@H]1C → C=C[C@]1(CC=O)SC[C@@H]1C.S: 93 ± 3, 301 ± 3
- C[SiH2]C(S)CF → C[SiH2]/C=C/F.S: 75 ± 2, 317 ± 9
- C=C[C@@H](C)C[C@@H](S)Br → C=CC(C)/C=C/Br.S: 93 ± 2, 318 ± 9
- S[C@@H]1C[C@]1(S)C1CC1 → S.SC1=C(C2CC2)C1: 162 ± 2, 324 ± 3
- C/C(S)=C(/C)C(=O)O → C=C=C(C)C(=O)O.S: 143 ± 2, 355 ± 2